Calculated relative energies of isomers, kcal/mol (gas phase, electronic energies; best shapes found; machine-learned potential, ±0.5 kcal/mol)

isomer,energy
C=C(C)C1=C[C@H]2CC[C@@H]1C2,0
CC(C)=C1[C@@H]2C[C@H]3[C@@H](C2)[C@@H]13,3
C=C(C)C1=CCC[C@H]2C[C@@H]12,11
C=C(C)[C@@]12C[C@H]3CC[C@@H]1[C@H]32,24

isomer,energy
C=NC/N=C(\S)Br,0
CN1CSC(Br)=N1,1
CN1CN1C(=S)Br,29
CN1CN2SC12Br,33

isomer,energy
O=C=NCCCl,0
O=C1NCC1Cl,11
OC1=NCC1Cl,26
C=N/C(O)=C/Cl,27
OC1=NC1CCl,43
O[C@]1(Cl)[C@H]2CN21,55
O[C@H]1N2C[C@]12Cl,59
OC1=CCN1Cl,62

isomer,energy
CC[SiH2]O/N=C\CC=N,0
CC[SiH2][C@H]1C[C@@H](N=O)N1,51
CC[SiH-][C@H]1C[C@@H](N=O)[NH2+]1,103